Isomers, calculated energies in kcal/mol (gas phase, electronic energies; best shapes found; machine-learned potential, ±0.6 kcal/mol)

Cc1cc(=S)n(Br)s1 < CC(=S)C1S/C1=N\Br < CC(=S)/C=C1/SN1Br
0, 20, 40

---

CC[C@@H]1CO[C@@H](Cl)O1 < CO[C@@H](Cl)[C@H](C)C=O < C/C=C/OC(Cl)OC
0, 8, 23